Calculated relative energies of isomers, kJ/mol (gas phase, electronic energies; best shapes found; machine-learned potential)

isomer,energy
C=C=C(F)C(=O)C=O,0
O=C=C(F)C1=COC1,81 ± 2
O=C1C(F)=C2COC12,145 ± 2

isomer,energy
C=CC(C)(C)NC(C)=O,0
C=C(C(C)=O)C(C)(C)N,40 ± 3
C=C(C)C(=C)C(C)(N)O,88 ± 3
C=C1C(C)(C)NC1(C)O,101 ± 3
CC1(C)N[C@]2(C)O[C@]12C,140 ± 3

isomer,energy
N#C[SiH]1CCCCC1=O,0
C[C@H]1CC(=O)[Si@H](C#N)C1,13 ± 3
C[C@H]1CC(=O)[Si@@H](C#N)C1,14 ± 3
C=CC[SiH](C#N)C(C)=O,68 ± 3
C=CC[SiH](C#N)C(=C)O,93 ± 3
C=CC[SiH]1C(=C)OC1=N,202 ± 3
[C-]#[N+]C/C=C\[SiH2]C(=C)O,255 ± 3

isomer,energy
C/C(=C\C=O)CC=O,0
C[C@]12C[C@H]1O[C@@H]2C=O,145 ± 1
CC1(C(O)C=O)C=C1,179 ± 1
C[C@]12C[C@H]1O/C2=C/O,186 ± 1
C=C1CC1O/C=C\O,207 ± 1

isomer,energy
C/P=C(/C)F,0
C=C(F)PC,11 ± 1
CP1CC1F,15 ± 1

isomer,energy
C[C@H](N)[C@H]1S[C@]1(C)CS,0
C[C@H](N)[C@H]1S[C@@]1(C)CS,1 ± 3
C[C@H](N)[C@@H](S)[C@@]1(C)CS1,9 ± 3
C=C(CS)[C@H](S)[C@H](C)N,39 ± 3